Loss of water, calculated (electronic energies, gas phase; products apart; closed-shell steps only; machine-learned potential, ±0.6 kcal/mol)

reaction energy in kcal/mol
CPC(C)(F)N(C)O | CN1P(C)C1(C)F.O | -22
CCOC#CC(C)O | C=CC#COCC.O | 12
CC[C@](C)(O)[C@H](O)CF | C=C(CC)C(O)CF.O | 17
C=N[C@](O)(C#N)[C@@H](C)SC | C=N/C(C#N)=C(\C)SC.O | 8
CC(C)(O)CC(N)C=N | C=C(C)CC(N)C=N.O | 19
O=C(O)Cc1cnco1 | O.O=C=Cc1cnco1 | 35
C[C@H]1C[C@]1(O)CF | CC1C=C1CF.O | 40